Calculated reaction energies (gas phase, no zero-point energy; relative to separate molecules; products apart, ions in contact; closed-shell steps only; machine-learned potential)

Start: CC/C(N)=C1/N=C=CS1
* C#C/N=C(\[S-])C(=[NH2+])CC, ΔE -7.5 ± 2.1 kcal/mol  (ring opening)

Start: C#CC(=C)CS.OCC1=CC1S
* OC[C@]12C=C=C(CS)C[C@H]1[C@@H]2S, ΔE -46.3 ± 0.8 kcal/mol  ([4+2] cycloaddition)
* OC[C@]12CC(CS)=C=C[C@H]1[C@@H]2S, ΔE -45.7 ± 0.8 kcal/mol  ([4+2] cycloaddition)
* OC[C@]12CC(CS)=C=C[C@H]1[C@H]2S, ΔE -43.8 ± 0.8 kcal/mol  ([4+2] cycloaddition)
* C#C[C@](C)(CS)[C@]1(CO)C=C1S, ΔE -27.4 ± 0.8 kcal/mol  (addition)
* C=C=C(CS)CSC1C=C1CO, ΔE -22.9 ± 0.8 kcal/mol  (addition)

Start: S/C=N/CCCl
* S=CNCCCl, ΔE -9.2 ± 0.4 kcal/mol  ([1,3] hydrogen shift)
* C=C/N=C/S.Cl, ΔE 15.5 ± 0.4 kcal/mol  (loss of hydrogen chloride)
* S.[C-]#[N+]CCCl, ΔE 21.8 ± 0.4 kcal/mol  (loss of hydrogen sulfide)
* C=CCl.N=CS, ΔE 22.1 ± 0.4 kcal/mol
* S=C=NCCCl.[H][H], ΔE 15.2 ± 0.4 kcal/mol  (loss of hydrogen)
* CCN=C=S.Cl, ΔE -5.3 ± 0.4 kcal/mol  (loss of hydrogen chloride)

Start: COC(C)(CS)SC[SiH3]
* CO[SiH3].[CH2-]/[S+]=C(/C)CS, ΔE 29.7 ± 0.6 kcal/mol
* CO/C(C)=C/S.[SiH3]CS, ΔE 22.6 ± 0.6 kcal/mol
* C=C(CS)SC[SiH3].CO, ΔE 21.1 ± 0.6 kcal/mol  (loss of methanol)
* C/C(=C/S)SC[SiH3].CO, ΔE 16.9 ± 0.6 kcal/mol  (loss of methanol)
* C.CC1(CS)O[SiH2]CS1, ΔE -40.9 ± 0.6 kcal/mol  (loss of methane)
* CC(=O)CS.CSC[SiH3], ΔE 2.4 ± 0.6 kcal/mol
* COC(C)(CS)S[SiH2]C, ΔE -26.6 ± 0.6 kcal/mol

Start: C[SiH2]C1CO1.FC1=CCBC1
* F[C@]1(C[SiH2][C@H]2CO2)CBCC1, ΔE -23.9 ± 0.8 kcal/mol  (addition)

Start: CNCC(=C=S)CNCl
* C=NCl.CNCC#CS, ΔE 33.2 ± 0.6 kcal/mol
* CNCC(=C=S)C(N)Cl, ΔE -27.5 ± 0.6 kcal/mol
* SC1=C(CNCl)CNC1, ΔE -17.6 ± 0.6 kcal/mol
* C[NH2+]CC(=C=S)C=N.[Cl-], ΔE -25.8 ± 0.6 kcal/mol  (loss of chloride)
* CNCC(=C=S)C=N.Cl, ΔE -16.0 ± 0.6 kcal/mol  (loss of hydrogen chloride)

Start: CC(C)C1(F)CC1
* C=C(CF)C(C)C, ΔE -4.1 ± 0.5 kcal/mol
* CC(C)=C1CC1.F, ΔE 21.4 ± 0.5 kcal/mol  (loss of hydrogen fluoride)
* C=CC(F)C(C)C, ΔE -5.9 ± 0.5 kcal/mol
* CC(C)C1=CC1.F, ΔE 37.3 ± 0.5 kcal/mol  (loss of hydrogen fluoride)

Start: CCN(S)C(=N)CC(=O)[SiH3]
* C=C(O)[SiH3].CCN(S)C#N, ΔE 26.2 ± 0.7 kcal/mol
* CCN(S)/C(N)=C/C(=O)[SiH3], ΔE -4.5 ± 0.7 kcal/mol  ([1,3] hydrogen shift)
* C=C.N/C(CC(=O)[SiH3])=N/S, ΔE 19.9 ± 0.7 kcal/mol  (loss of ethylene)
* CCN(S)C(=N)CC(O)=[SiH2], ΔE 25.2 ± 0.7 kcal/mol  ([1,3] hydrogen shift)
* CCN(S)C(=N)/C=C(/O)[SiH3], ΔE 3.6 ± 0.7 kcal/mol  ([1,3] hydrogen shift)
* CCNS.N#CCC(=O)[SiH3], ΔE 14.8 ± 0.7 kcal/mol